Lowest calculated barriers found (electronic energies, gas phase; reactants and products apart; ±2 kJ/mol)

N=C=C/N=N\CO

| product | reaction energy (kJ/mol) | barrier (kJ/mol) |
|---|---|---|
| N=C/C=N\N=C\O | -135 | 87 |
| C=N/N=C\C(=N)O | -150 | 95 |

---

N[C@@H]1OSC[C@@H](O)N1S

| product | reaction energy (kJ/mol) | barrier (kJ/mol) |
|---|---|---|
| NC(NS)OSCC=O | +24 | 228 |
| N=COSCC(O)NS | +38 | 257 |

---

C/C=C1\CC1Cl.C[Si@@]1(O)C[C@H]1S

| product | reaction energy (kJ/mol) | barrier (kJ/mol) |
|---|---|---|
| C[C@H](O[Si@]1(C)C[C@H]1S)[C@@H]1C[C@@H]1Cl | -107 | 208 |
| CC[C@@]1(O[Si@]2(C)C[C@H]2S)C[C@@H]1Cl | -99 | 247 |

---

BC(Cl)C(C)=N

| product | reaction energy (kJ/mol) | barrier (kJ/mol) |
|---|---|---|
| C[C@@H]1NB[C@@H]1Cl | -132 | 139 |
| CC(=N)BCCl | -24 | 162 |
| CC12[NH2+][BH-]1C2Cl | +26 | 198 |
| B[C@@H]1N[C@@]1(C)Cl | +61 | 269 |
| B=CC(C)=N.Cl | +112 | 295 |